Calculated start, saddle point and product (gas phase, electronic energies; machine-learned potential, ±0.6 kcal/mol)

COC(=O)C#N.O=[N+]=O → COC(=O)C#[N+][O-].N#[O+] (substitution at oxygen)

Start (Å)
C -0.7 0.3 -0.3
N -1.6 0.3 -0.9
C 0.5 0.3 0.6
O 0.6 1.2 1.4
O 1.3 -0.6 0.3
C 2.6 -0.6 1.1
H 2.3 -0.8 2.2
H 3.1 0.3 1.0
H 3.1 -1.5 0.8
O -4.2 -0.4 -1.8
N -3.7 0.5 -2.3
O -3.3 1.4 -2.8

Saddle point (Å), 47.0 kcal/mol above the start
C -0.7 0.4 -0.4
N -1.7 0.3 -1.0
C 0.5 0.5 0.5
O 0.5 1.3 1.3
O 1.3 -0.5 0.2
C 2.5 -0.5 1.0
H 2.2 -0.7 2.1
H 3.1 0.4 0.9
H 3.1 -1.4 0.6
O -4.1 -0.6 -1.4
N -3.9 0.3 -2.1
O -2.7 1.0 -2.0

Product (Å), 11.6 kcal/mol from the start
C -0.6 0.6 -0.6
N -1.5 1.0 -1.4
C 0.4 0.5 0.4
O 0.5 1.3 1.3
O 1.2 -0.5 0.1
C 2.3 -0.7 1.1
H 1.9 -0.9 2.1
H 2.9 0.1 1.0
H 2.8 -1.6 0.7
O -3.6 -0.7 -1.1
N -3.8 0.0 -1.9
O -2.4 1.3 -2.2

Bond lengths, start to saddle to product (Å; atoms in order): N11-O12 1.12, 1.30, 1.95; N2-O12 2.77, 1.58, 1.24